Isomers, calculated energies in kcal/mol (gas phase, no zero-point energy; best shapes found)

C=C(C)/C(=C/N)CS ≈ CC(C)=C(C=N)CS < C=C(C)/C(=C\N)CS < C/C(=C\CS)CC=N < C[C@H]1C[C@H](N)[C@@]12CS2 < CC1=C(CS)C(N)C1 < C[C@H]1C[C@@H]2N[C@]12CS
0.0, 0.0, 2.7 ± 0.6, 4.3 ± 0.6, 7.8 ± 0.6, 11.7 ± 0.6, 21.9 ± 0.6

---

CC1(N)CNCCC1=O < C=NCC(C)(N)C(C)=O < C=NCC(C)(N)C(=C)O
0.0, 13.9 ± 0.6, 23.1 ± 0.6

---

CC1=CC=CC(C)(C)C1 < CC1=CC(C)(C)C=CC1 < C=C(C)[C@@H]1C=CC[C@@H]1C < C[C@H]1C=C[C@@H]2[C@H]1C2(C)C
0.0, 0.9 ± 0.4, 10.5 ± 0.4, 16.4 ± 0.4

---

CC(=O)OC(N)C(=O)NCCC#N < CC(=O)OC(N)C(=O)N1CCC1=N < CC(=O)OC(N)C(=O)NCC=C=N
0.0, 20.5 ± 0.9, 26.5 ± 0.9